Computed barriers and reaction energies (electronic energies, gas phase; reactants and products apart; closed-shell steps only; machine-learned potential)

reactant: CO[CH2:1][N:2](C(C)C)[SH:3]
product: CO/[CH:1]=[N:2]/C(C)C.[SH2:3]
bonds: broken C1–H4, N2–S3; formed S3–H4
reaction energy: -8 ± 1 kcal/mol
barrier: 63 ± 2 kcal/mol

reactant: COC[N:1](S)[CH:2](C)[CH3:3]
product: COC[NH:1]S.C[CH:2]=[CH2:3]
bonds: broken N1–C2, C3–H4; formed N1–H4
reaction energy: 19 ± 1 kcal/mol
barrier: 74 ± 1 kcal/mol

reactant: CC(C)N(C[O:2][CH3:1])[SH:3]
product: CC(C)N(C[OH:2])[S:3][CH3:1]
bonds: broken C1–O2, S3–H4; formed C1–S3, O2–H4
reaction energy: -12 ± 1 kcal/mol
barrier: 76 ± 2 kcal/mol

reactant: BrC1([OH:3])CCS1.C[C:1](CON)=[S:2]
product: C[C@:1](CON)([SH:2])[O:3][C@]1(Br)CCS1
bonds: broken O3–H4; formed C1–O3, S2–H4
reaction energy: -9 ± 1 kcal/mol
barrier: 35 ± 1 kcal/mol

reactant: CSS[N:1](C)[CH2:2][NH2:3]
product: CSS[NH:1]C.[CH2:2]=[NH:3]
bonds: broken N1–C2, N3–H4; formed N1–H4
reaction energy: 25 ± 1 kcal/mol
barrier: 66 ± 1 kcal/mol

reactant: CN(CN)[S:3][S:2][CH3:1]
product: CN(CN)[S:3][CH2:1][SH:2]
bonds: broken C1–H4, S2–S3; formed C1–S3, S2–H4
reaction energy: 12 ± 1 kcal/mol
barrier: 85 ± 2 kcal/mol

reactant: C/[C:4](N)=C\[CH:3](CF)[CH2:2]C#[CH:1]
product: C[C:4](N)(/C=[CH:3]/CF)[CH:1]=C=[CH2:2]
bonds: broken C2–C3; formed C1–C4
reaction energy: 5 ± 1 kcal/mol
barrier: 41 ± 1 kcal/mol

reactant: C/[C:4](N)=C\[CH:3](CF)[CH2:2]C#[CH:1]
product: C[C:4](N)(/C=[CH:3]\CF)[CH:1]=C=[CH2:2]
bonds: broken C2–C3; formed C1–C4
reaction energy: 8 ± 1 kcal/mol
barrier: 44 ± 1 kcal/mol

reactant: C/C(N)=C\[CH:3]([CH2:2]C#[CH:1])[CH2:4]F
product: C(=[CH2:1])=[CH2:2].C/C(N)=C\[CH:3]=[CH:4]\F
bonds: broken C2–C3, C4–H5; formed C1–H5
reaction energy: 21 ± 1 kcal/mol
barrier: 63 ± 1 kcal/mol

reactant: C/C(N)=[CH:4]\[CH:3](CF)[CH2:2]C#[CH:1]
product: C(=[CH2:1])=[CH2:2].CC(N)=[C:4]=[CH:3]CF
bonds: broken C2–C3, C4–H5; formed C1–H5
reaction energy: 38 ± 1 kcal/mol
barrier: 73 ± 1 kcal/mol

reactant: C#CCC(/C=[C:1](\[CH3:2])[NH2:3])CF
product: C#CCC(C=[C:1]=[NH:3])CF.[CH4:2]
bonds: broken C1–C2, N3–H4; formed C2–H4
reaction energy: 27 ± 1 kcal/mol
barrier: 108 ± 2 kcal/mol